[R]C#N with hydrogen sulfide (addition): computed barriers for 7 substituents R (gas phase, no zero-point energy; relative to separate molecules; closed-shell steps only; lowest routes found)

R = cyclobutyl: N#CC1CCC1.S → SN[C]C1CCC1

R,barrier / kcal/mol,reaction energy / kcal/mol
carbamoyl,53.2 ± 0.4,+36.4 ± 0.4
tert-butyl,56.9 ± 0.5,+50.5 ± 0.5
4-pyridyl,57.7 ± 0.6,+43.9 ± 0.6
fluoromethyl,58.6 ± 0.3,+41.7 ± 0.3
cyclobutyl,59.2 ± 0.5,+47.9 ± 0.5
chloromethyl,59.5 ± 0.3,+38.5 ± 0.4
H,64.3 ± 0.2,+46.6 ± 0.2